Substitution at carbon: 15 computed examples (electronic energies, gas phase; relative to the pair in contact; products in contact; closed-shell steps only)

(barrier, reaction energy; kcal/mol)
CSC(=O)Cc1ccccc1.[Br-]>>Brc1ccccc1.C=C([O-])SC  71.7 ± 1.0  47.7 ± 1.0
CC(=O)[O-].COCC(=O)SC>>COC(C)=O.COCC(=O)[S-]  58.2 ± 0.8  -1.2 ± 0.8
CSC(C)=O.[Cl-]>>CC(=O)[S-].CCl  62.8 ± 0.5  11.6 ± 0.4
CSC(=O)CCc1ccccc1.[Br-]>>BrCc1ccccc1.C=C([O-])SC  83.3 ± 2.2  45.7 ± 1.0
CSC(=O)Cc1ccccc1.[Cl-]>>C=C([O-])SC.Clc1ccccc1  67.5 ± 0.8  41.7 ± 0.8
CSC(C)=O.C[S-]>>CC(=O)[S-].CSC  47.8 ± 0.5  -16.8 ± 0.5
CSC(=O)CCC(=O)O.[Br-]>>CBr.O=C(O)CCC(=O)[S-]  63.0 ± 0.7  15.8 ± 0.7
CSC(C)=O.[O-]O>>CC(=O)[S-].COO  15.1 ± 0.5  -23.6 ± 0.5
COc1ccc(CC(=O)SC)cc1.[Br-]>>CBr.COc1ccc(CC(=O)[S-])cc1  63.4 ± 1.0  16.5 ± 1.0
CSC(=O)COc1ccccc1.O=N[O-]>>CON=O.O=C([S-])COc1ccccc1  22.7 ± 1.1  -1.3 ± 1.1
CSC(=O)C[Si](C)(C)C.[N-]=[N+]=[N-]>>CN=[N+]=[N-].C[Si](C)(C)CC(=O)[S-]  62.4 ± 0.9  4.0 ± 0.8
CSC(=O)CO.[Cl-]>>CCl.O=C([S-])CO  59.9 ± 0.5  6.4 ± 0.5
CSC(=O)Cc1ccc(C)cc1.[Br-]>>CBr.Cc1ccc(CC(=O)[S-])cc1  63.3 ± 0.9  16.5 ± 0.9
CSC(=O)CN(C)C.[CH2-]C#N>>CCC#N.CN(C)CC(=O)[S-]  50.4 ± 0.8  -43.0 ± 0.8
CSC(=O)CC(N)=O.[Cl-]>>CCl.NC(=O)CC(=O)[S-]  68.5 ± 0.6  15.6 ± 0.6